Easiest reactions found, calculated (gas phase, electronic energies; reactants and products apart; closed-shell steps only)

product, reaction energy, barrier (kcal/mol)

**C=[N+](C)[O-].CC(=O)NCC=O**
CC(=O)NCC1OCN(C)O1	-19.4 ± 0.8	6.9 ± 0.8  ([3+2] cycloaddition)
CC(=O)NCC(=O)CN(C)O	-24.8 ± 0.8	33.5 ± 0.8  (addition)
**C=CCC(C)C**
C=CC.C=CC	24.1 ± 0.2	60.5 ± 0.2  (loss of propene)
C=C.C=C(C)C	23.4 ± 0.2	76.1 ± 0.3  (loss of ethylene)
C/C=C/C(C)C	-2.0 ± 0.2	82.7 ± 0.2  ([1,3] hydrogen shift)
C[C@@H]1C[C@H](C)C1	2.5 ± 0.2	99.6 ± 0.2
CC1CCCC1	-14.7 ± 0.2	105.3 ± 0.2